Calculated barriers (gas phase, no zero-point energy; from a machine-learned potential, ±0.5 kcal/mol)

CC1C=C(CBr)C1
1. C=C(/C=C/C)CBr; activation energy 35 kcal/mol
2. C=C(/C=C\C)CBr; activation energy 40 kcal/mol
3. Br.C=C1C=C(C)C1; activation energy 49 kcal/mol